[R][SiH2]Cl with formic acid: calculated barriers for 6 substituents R (electronic energies, gas phase; reactants and products apart; lowest routes found; ±0.6 kcal/mol)

R = fluoromethyl: FC[SiH2]Cl.O=CO → O=CCl.O[SiH2]CF

R,barrier relative to R = H / kcal/mol,reaction energy / kcal/mol
fluoromethyl,-2.3,11.9
acetamido,0.3,8.8
trifluoromethoxy,-1.1,8.2
hydroxymethyl,-2.0,13.0
H,0.0,13.1
carboxymethyl,-6.5,9.6
(R = H: 39.5 kcal/mol)